Substituent effects on [R]C=C with hydrogen chloride (addition), computed (gas phase, no zero-point energy; relative to separate molecules; lowest routes found)

R = chloromethyl: C=CCCl.Cl → CC(Cl)CCl

| R | barrier (kcal/mol) | reaction energy (kcal/mol) |
|---|---|---|
| acetamido | 21.0 ± 0.5 | -18.8 ± 0.5 |
| 2-thienyl | 31.0 ± 0.6 | -16.6 ± 0.6 |
| isopropyl | 32.9 ± 0.4 | -21.5 ± 0.4 |
| phenyl | 33.5 ± 0.7 | -17.9 ± 0.6 |
| 2-hydroxyethyl | 35.1 ± 0.4 | -21.2 ± 0.4 |
| carbamoyl | 37.6 ± 0.4 | -19.8 ± 0.4 |
| chloromethyl | 37.8 ± 0.3 | -21.9 ± 0.3 |
| H | 40.9 ± 0.2 | -21.4 ± 0.2 |
| chloro | 41.0 ± 0.3 | -19.1 ± 0.3 |
| cyanomethyl | 41.1 ± 0.4 | -20.9 ± 0.4 |
| bromo | 41.8 ± 0.3 | -19.5 ± 0.3 |
| nitro | 50.9 ± 0.4 | -17.6 ± 0.4 |